COS(=O)(=O)OC with 16 partners: lowest calculated barriers found (gas phase, electronic energies; reactants and products apart; closed-shell steps only)

| partner | products | barrier (eV) | reaction energy (eV) |
|---|---|---|---|
| hydrogen fluoride | COS(=O)(O)(F)OC | 1.85 ± 0.02 | 1.65 ± 0.02 |
| isoprene | C/C=C(/C)CCOS(=O)(=O)OC | 2.49 ± 0.09 | -1.02 ± 0.04 |
| phosphine | CO[PH3]OS(=O)OC | 2.82 ± 0.09 | 0.08 ± 0.02 |
| silane | CO[SH](=O)(OC)O[SiH3] | 2.05 ± 0.02 | 1.01 ± 0.03 |
| methylborane | CBOC.CO[SH](=O)=O | 1.63 ± 0.03 | -1.44 ± 0.03 |
| formaldehyde oxide | COS1(=O)(OC)OCOO1 | 0.62 ± 0.03 | -0.06 ± 0.03 |
| trimethylphosphine | COS(=O)(O)(CP(C)C)OC | 3.76 ± 0.03 | 2.19 ± 0.03 |
| formonitrile oxide | COS1(=O)(OC)OC=NO1 | 1.75 ± 0.03 | 0.54 ± 0.03 |
| dimethylborane | CBOS(C)(=O)(OC)OC | 2.21 ± 0.03 | 1.03 ± 0.03 |
| dimethylamine | COS(=O)(O)(OC)N(C)C | 2.50 ± 0.03 | 2.00 ± 0.03 |
| ethanol | CCOS(=O)(O)(OC)OC | 2.12 ± 0.03 | 1.94 ± 0.03 |
| hydrogen sulfide | CO.COS(=O)(=O)S | 2.77 ± 0.02 | 0.46 ± 0.02 |
| nitric acid | COS(=O)(=O)O.CO[N+](=O)[O-] | 2.55 ± 0.03 | -0.04 ± 0.03 |
| 2-methoxybutadiene | C=CC1(OC)CO1.COS(=O)OC | 4.39 ± 0.05 | 1.33 ± 0.04 |
| methyl hydroperoxide | COOS(=O)(O)(OC)OC | 2.01 ± 0.03 | 1.77 ± 0.03 |
| hydrogen chloride | CCl.COS(=O)(=O)O | 2.76 ± 0.03 | -0.13 ± 0.02 |